Easiest reactions found, calculated (gas phase, electronic energies; products apart; from a machine-learned potential)

**CC(=C=CC(O)(Cl)Cl)CO**
  CC(=C=CC(=O)Cl)CO.Cl   ΔE = -5 ± 1 kcal/mol, activation energy 29 ± 1 kcal/mol
  C=O.CC#CCC(O)(Cl)Cl   ΔE = 18 ± 1 kcal/mol, activation energy 43 ± 1 kcal/mol
  C#CC(C)CO.O=C(Cl)Cl   ΔE = 10 ± 1 kcal/mol, activation energy 44 ± 1 kcal/mol

---

**C=C1NOCN1N(C)C**
  C=NC.CC1=NCON1   ΔE = -20 ± 1 kcal/mol, activation energy 34 ± 1 kcal/mol
  CN(C)N1COCC1=N   ΔE = -45 ± 1 kcal/mol, activation energy 43 ± 2 kcal/mol
  CC1=NOCN1N(C)C   ΔE = -20 ± 1 kcal/mol, activation energy 57 ± 1 kcal/mol